Lowest calculated barriers found (electronic energies, gas phase; products apart, ions in contact; closed-shell steps only; from a machine-learned potential)

CSCC(=[NH2+])B(O)O
→ C=[S+]CC(N)B(O)O: activation energy 222 ± 2 kJ/mol   ΔE = 133 ± 2 kJ/mol  ([1,4] hydrogen shift)
→ C=C([NH3+])B(O)O.C=S: activation energy 255 ± 9 kJ/mol   ΔE = 113 ± 2 kJ/mol

COC(C)(C)C(P)CN
→ CNCC(P)C(C)(C)O: activation energy 330 ± 3 kJ/mol   ΔE = -40 ± 3 kJ/mol
→ C.C=C(OC)C(P)CN: activation energy 382 ± 9 kJ/mol   ΔE = 64 ± 3 kJ/mol  (loss of methane)
→ C=N.COC(C)(C)CP: activation energy 434 ± 3 kJ/mol   ΔE = 82 ± 3 kJ/mol

CC1=CCOP1NS
→ CC(=C/CO)/P=N/S: activation energy 225 ± 2 kJ/mol   ΔE = 147 ± 2 kJ/mol
→ Cc1ccop1.NS: activation energy 247 ± 2 kJ/mol   ΔE = 75 ± 2 kJ/mol
→ CC1=CCOP(S)N1: activation energy 295 ± 2 kJ/mol   ΔE = -88 ± 2 kJ/mol
→ C[C@H]1[C@H]2COP1NS2: activation energy 295 ± 2 kJ/mol   ΔE = -42 ± 2 kJ/mol

COC1=C(F)C(C)(O)CC1
→ COC1=CCC(C)=C1F.O: activation energy 244 ± 3 kJ/mol   ΔE = 36 ± 3 kJ/mol  (loss of water)
→ CO/C(=C/F)CCC(C)=O: activation energy 314 ± 3 kJ/mol   ΔE = 25 ± 3 kJ/mol
→ CO[C@H]1CC[C@]2(C)O[C@]12F: activation energy 321 ± 3 kJ/mol   ΔE = 21 ± 3 kJ/mol
→ CO[C@]12CC[C@](C)(O1)[C@H]2F: activation energy 323 ± 9 kJ/mol   ΔE = 26 ± 3 kJ/mol
→ CC/C(OC)=C(/F)C(C)=O: activation energy 366 ± 3 kJ/mol   ΔE = 12 ± 3 kJ/mol
→ C.COC1=C(F)C(=O)CC1: activation energy 369 ± 3 kJ/mol   ΔE = 10 ± 3 kJ/mol  (loss of methane)

CO[C@]12P[C@H]1C[C@@H]2C
→ COC1=C(C)CC1P: activation energy 226 ± 2 kJ/mol   ΔE = -6 ± 2 kJ/mol
→ COC1=CCC(C)P1: activation energy 265 ± 9 kJ/mol   ΔE = -105 ± 2 kJ/mol
→ CO[C@]1(P)C=C[C@@H]1C: activation energy 268 ± 2 kJ/mol   ΔE = 33 ± 2 kJ/mol

CC(=[NH2+])Oc1ccccc1
→ CC(=N)/[O+]=C1/C=CC=CC1: activation energy 170 ± 3 kJ/mol   ΔE = 150 ± 3 kJ/mol  ([1,5] hydrogen shift)
→ CC(=N)[OH+]c1ccccc1: activation energy 247 ± 3 kJ/mol   ΔE = 178 ± 3 kJ/mol  ([1,3] hydrogen shift)

C=CCC1(C)CCOC1
→ C=CC.CC1=CCOC1: activation energy 239 ± 2 kJ/mol   ΔE = 89 ± 2 kJ/mol  (loss of propene)
→ C=CC.CC1=COCC1: activation energy 242 ± 2 kJ/mol   ΔE = 79 ± 2 kJ/mol  (loss of propene)
→ C=C1CCOC1.C=CC: activation energy 261 ± 2 kJ/mol   ΔE = 102 ± 2 kJ/mol  (loss of propene)
→ CC1(C2CC2)CCOC1: activation energy 325 ± 9 kJ/mol   ΔE = 27 ± 2 kJ/mol
→ C=CCC(C)(C=C)CO: activation energy 355 ± 2 kJ/mol   ΔE = 41 ± 2 kJ/mol
→ C=CCC(C)(C=O)CC: activation energy 363 ± 8 kJ/mol   ΔE = -13 ± 2 kJ/mol
→ C[C@H]1C[C@@]2(C)CO[C@@H]1C2: activation energy 380 ± 2 kJ/mol   ΔE = -72 ± 2 kJ/mol
→ C[C@]12CCO[C@H](CC1)C2: activation energy 383 ± 9 kJ/mol   ΔE = -88 ± 2 kJ/mol
→ C[C@H]1C[C@@]2(C)COC[C@@H]12: activation energy 396 ± 2 kJ/mol   ΔE = -8 ± 2 kJ/mol
→ C[C@]12CCC[C@H]1COC2: activation energy 415 ± 2 kJ/mol   ΔE = -81 ± 2 kJ/mol

CC(O)=C=C(C)ON
→ CC#CC(C)=O.NO: activation energy 180 ± 2 kJ/mol   ΔE = 35 ± 2 kJ/mol
→ CC(=O)/C=C(\C)ON: activation energy 182 ± 2 kJ/mol   ΔE = -115 ± 2 kJ/mol  ([1,3] hydrogen shift)
→ CC#CC(C)O.N=O: activation energy 217 ± 3 kJ/mol   ΔE = 132 ± 2 kJ/mol
→ C.CC(=C=C=O)ON: activation energy 393 ± 3 kJ/mol   ΔE = 18 ± 2 kJ/mol  (loss of methane)